Computed reactions and their energies (gas phase, no zero-point energy; reactants and products apart; closed-shell steps only; from a machine-learned potential)

CC1=NC1=O.CCOPNC

| product | reaction energy (kcal/mol) |
|---|---|
| CCOP(NC)OC1N=C1C | -33.1 ± 0.8 |

C=CO.FCCCl

| product | reaction energy (kcal/mol) |
|---|---|
| C=CCl.CC=O.F | 3.7 ± 0.5 |
| C[C@H](O)[C@@H](Cl)CF | -26.3 ± 0.5 |
| OCCC(Cl)CF | -20.7 ± 0.5 |
| OCCC(F)CCl | -23.6 ± 0.5 |

FC1=CC2ON2[SiH2]1

| product | reaction energy (kcal/mol) |
|---|---|
| F[C@]12[SiH2]O[C@@H]3[C@@H]1N32 | -29.4 ± 0.5 |
| N=[SiH]/C(F)=C\C=O | -28.1 ± 0.5 |
| OC1C=C(F)[SiH]=N1 | -24.3 ± 0.5 |

CC1=CN/C1=C1/CO1

| product | reaction energy (kcal/mol) |
|---|---|
| C=C([O-])C1=[NH+]C=C1C | 4.8 ± 2.1 |

C=C/N=C(/C)F.SCC12CN1C2

| product | reaction energy (kcal/mol) |
|---|---|
| C/C(F)=N/C(C)SCC12CN1C2 | -21.6 ± 0.8 |
| C/C(F)=N/[C@H]1CN2C[C@]2(CS)C1 | -52.9 ± 0.8 |
| C/C(F)=N/[C@H](C)[C@H](S)C12CN1C2 | -25.3 ± 0.8 |

CC1COCSC1

| product | reaction energy (kcal/mol) |
|---|---|
| COCC(C)C=S | 20.1 ± 0.5 |
| CC(C)COC=S | 2.8 ± 0.5 |
| CSCC(C)C=O | 1.8 ± 0.5 |
| C=C(C)CSCO | 9.4 ± 0.5 |
| CC(C)CSC=O | -8.1 ± 0.5 |